Computed reactant, transition state and product (electronic energies, gas phase; from a machine-learned potential, ±0.02 eV)

CC(O)(Br)C(O)O → Br.CC(=O)C(O)O (loss of hydrogen bromide)

Start (Å)
C -0.666 1.394 -0.539
C 0.353 0.296 -0.355
O 1.329 0.604 0.580
Br 1.212 -0.036 -2.117
C -0.257 -1.040 0.087
O 0.712 -1.973 0.422
O -1.088 -0.737 1.182
H -1.129 1.595 0.425
H -1.430 1.088 -1.249
H -0.183 2.292 -0.917
H 1.734 1.444 0.348
H -0.832 -1.467 -0.734
H 1.384 -1.512 0.938
H -1.310 -1.577 1.592

Saddle point (Å), 1.51 eV above the start
C -0.705 1.319 -0.521
C 0.228 0.291 -0.028
O 1.344 0.547 0.523
Br 1.888 0.928 -2.211
C -0.290 -1.122 0.194
O 0.656 -1.984 0.698
O -1.402 -0.945 1.040
H -1.406 1.467 0.309
H -1.269 0.951 -1.373
H -0.194 2.239 -0.772
H 1.811 1.200 -0.118
H -0.586 -1.519 -0.779
H 1.181 -1.533 1.365
H -1.781 -1.813 1.196

Product (Å), 0.20 eV from the start
C -0.773 0.948 -0.861
C 0.101 -0.017 -0.133
O 1.307 0.085 -0.040
Br 2.842 2.548 -1.740
C -0.578 -1.198 0.569
O 0.353 -2.100 1.041
O -1.331 -0.589 1.593
H -1.591 1.251 -0.210
H -1.212 0.443 -1.722
H -0.203 1.809 -1.195
H 2.290 1.488 -0.954
H -1.237 -1.736 -0.120
H 1.184 -1.616 1.146
H -1.674 -1.292 2.150

Changing bonds at start, saddle and product (Å; atoms numbered as listed): C2–Br4 1.99, 2.82, 4.08; O3–H11 0.96, 1.03, 1.94; Br4–H11 2.92, 2.11, 1.43